Calculated relative energies of isomers, kcal/mol (gas phase, electronic energies; best shapes found; machine-learned potential, ±0.6 kcal/mol)

CC(C=S)/C=C/c1ccncc1  0.0
S=CC/C=C/Cc1ccncc1  3.3
S=CC/C=C\Cc1ccncc1  3.9
S[C@H]1C[C@H]1/C=C/c1ccncc1  6.5

C=C(Br)/C=C\CC(=C)C  0.0
C=C(C)/C=C/[C@H]1C[C@@H]1Br  4.2
CC(C)=C/C=C1\CC1Br  13.0
CC(C)=C[C@H]1[C@H]2C[C@@]12Br  26.0

COC/C=C\C=C(\C)C(=O)OC  0.0
COC/C=C\C(C)=C/C(=O)OC  0.2
COC/C=C\[C@H]1C[C@H]1C(=O)OC  7.7
COCC1C=CCC=C(OC)O1  22.3

NCNP1O[C@H](S)C[C@H]1O  0.0
NCNP(O)C(O)CC=S  6.1
NCNP1OSCCC1O  7.2

C=C(/C=C\CC(C)(C)C)OC  0.0
CO/C=C/C=C\CC(C)(C)C  1.5
CO[C@H]1C[C@@H]1/C=C/C(C)(C)C  13.2

CN1CCOCC1CS  0.0
C=CN(C)C(CO)CS  6.5
C=C(CS)N(C)CCO  8.5
C[NH+]1C[CH-]OCC1CS  70.3